Calculated reaction path (gas phase, electronic energies; ±0.7 kcal/mol)

C/C=N/C=C(\C)Cl → C[C@H]1N=C[C@]1(C)Cl (ring closure (ring of 4))

Start (Å)
C 2.404 -0.361 -0.842
C 1.040 0.207 -0.656
N 0.013 -0.338 -1.171
C -1.246 0.230 -0.918
C -1.801 0.355 0.291
C -1.246 -0.062 1.611
Cl -3.419 0.998 0.376
H 3.072 0.386 -1.272
H 2.363 -1.231 -1.491
H 2.825 -0.648 0.123
H 0.949 1.123 -0.062
H -1.815 0.490 -1.800
H -1.954 -0.720 2.115
H -1.085 0.802 2.255
H -0.304 -0.588 1.484

Saddle point (Å), 37 kcal/mol above the start
C 1.995 0.171 -0.287
C 0.634 0.494 -0.805
N -0.057 -0.407 -1.576
C -1.291 -0.204 -1.163
C -1.258 0.330 0.158
C -0.799 -0.478 1.343
Cl -2.554 1.438 0.592
H 2.651 1.038 -0.290
H 2.426 -0.623 -0.898
H 1.937 -0.203 0.738
H 0.373 1.535 -0.934
H -2.175 -0.400 -1.759
H -1.663 -0.937 1.826
H -0.300 0.151 2.079
H -0.119 -1.263 1.020

Product (Å), 8 kcal/mol from the start
C 1.774 0.323 -0.194
C 0.390 0.681 -0.707
N -0.114 -0.183 -1.829
C -1.206 -0.425 -1.196
C -0.893 0.270 0.093
C -0.732 -0.601 1.315
Cl -1.991 1.635 0.476
H 2.433 1.189 -0.192
H 2.214 -0.434 -0.841
H 1.745 -0.077 0.818
H 0.326 1.723 -1.014
H -2.057 -1.000 -1.543
H -1.703 -0.972 1.637
H -0.292 -0.034 2.134
H -0.092 -1.451 1.085

Changing bonds at start, saddle and product (Å; atoms numbered as listed): C2–C5 3.00, 2.13, 1.57


C=CC[C@]1(N)CC[C@H](C)O1 → C=CCC(=N)CCC(C)O

Start (Å)
C 2.332 1.857 1.282
C 1.234 1.355 1.843
C 0.702 -0.016 1.573
C -0.595 -0.031 0.760
N -1.604 0.734 1.449
C -1.093 -1.461 0.501
C -0.590 -1.770 -0.901
C -0.702 -0.407 -1.561
C 0.158 -0.200 -2.782
O -0.289 0.504 -0.544
H 2.912 1.279 0.573
H 2.677 2.854 1.512
H 0.684 1.963 2.553
H 1.444 -0.598 1.025
H 0.498 -0.524 2.518
H -1.314 1.702 1.510
H -2.465 0.719 0.918
H -2.184 -1.469 0.522
H -0.741 -2.150 1.265
H -1.170 -2.538 -1.412
H 0.457 -2.078 -0.884
H -1.754 -0.214 -1.816
H 1.203 -0.390 -2.538
H -0.149 -0.881 -3.577
H 0.068 0.820 -3.148

Saddle point (Å), 53 kcal/mol above the start
C 2.529 1.466 1.157
C 1.362 1.201 1.738
C 0.726 -0.152 1.718
C -0.672 -0.191 1.156
N -1.653 0.637 1.566
C -1.098 -1.489 0.511
C -0.557 -1.557 -0.908
C -0.936 -0.218 -1.548
C -0.139 0.092 -2.797
O -0.685 0.742 -0.541
H 3.077 0.698 0.626
H 2.961 2.455 1.188
H 0.838 1.994 2.257
H 1.357 -0.847 1.166
H 0.637 -0.541 2.740
H -1.281 1.402 2.118
H -1.594 0.969 0.330
H -2.187 -1.518 0.509
H -0.736 -2.316 1.126
H -0.957 -2.409 -1.459
H 0.533 -1.643 -0.901
H -2.007 -0.231 -1.786
H 0.921 0.151 -2.548
H -0.279 -0.683 -3.553
H -0.444 1.047 -3.219

Product (Å), 8 kcal/mol from the start
C 2.598 1.254 2.676
C 1.419 0.669 2.882
C 0.862 -0.413 2.016
C -0.332 -0.002 1.183
N -0.805 1.180 1.116
C -0.950 -1.090 0.342
C -0.473 -1.083 -1.120
C -1.233 -0.121 -2.028
C -0.849 -0.319 -3.478
O -0.981 1.237 -1.728
H 3.231 0.956 1.851
H 2.961 2.037 3.324
H 0.805 0.991 3.716
H 1.630 -0.788 1.333
H 0.558 -1.270 2.625
H -0.266 1.826 1.692
H -1.144 1.387 -0.785
H -2.035 -0.974 0.364
H -0.713 -2.055 0.792
H -0.603 -2.089 -1.523
H 0.594 -0.850 -1.175
H -2.306 -0.333 -1.912
H 0.214 -0.117 -3.609
H -1.056 -1.339 -3.802
H -1.407 0.369 -4.109

Changing bonds at start, saddle and product (Å; atoms numbered as listed): C4–O10 1.44, 1.94, 3.23; N5–H17 1.01, 1.28, 1.94; O10–H17 2.63, 1.28, 0.97


C#C/C(O)=[S+]\[BH2-][N+]1=NCN=C1[O-] → C=C=C(O)SB/N=N/CN=C=O

Start (Å)
C 1.597 -0.766 3.374
C 2.047 -0.365 2.331
C 2.523 0.105 1.084
O 3.830 0.332 1.063
S 1.593 0.415 -0.247
H 1.199 -1.120 4.295
H 4.079 0.655 0.185
B -0.202 -0.128 0.424
N -1.153 -0.026 -0.788
C -0.921 0.833 -2.080
O 0.148 1.424 -2.148
N -1.992 0.672 -2.793
N -2.252 -0.591 -0.814
C -2.873 -0.180 -2.094
H -0.499 0.692 1.243
H -0.103 -1.255 0.797
H -3.821 0.294 -1.826
H -3.104 -1.106 -2.629

Saddle point (Å), 23 kcal/mol above the start
C 0.848 -0.326 2.442
C 2.106 -0.160 2.272
C 2.686 0.191 1.053
O 3.885 0.758 1.050
S 1.855 0.046 -0.420
H 0.145 -0.754 3.131
H 4.123 1.029 0.152
B 0.215 -0.645 0.189
N -0.953 -0.246 -0.697
C -0.942 0.804 -1.959
O 0.132 1.289 -2.231
N -2.175 0.809 -2.342
N -2.090 -0.698 -0.514
C -2.944 -0.059 -1.543
H 0.123 0.074 1.377
H 0.225 -1.789 0.509
H -3.745 0.444 -0.992
H -3.396 -0.884 -2.102

Product (Å), -22 kcal/mol from the start
C 0.999 0.388 4.400
C 1.311 0.531 3.138
C 1.573 0.651 1.862
O 2.822 0.448 1.342
S 0.294 1.136 0.729
H 0.717 -0.578 4.796
H 2.824 0.764 0.436
B -0.047 -0.441 -0.059
N -0.881 -0.434 -1.204
C -0.136 -0.218 -3.605
O 1.030 -0.175 -3.675
N -1.338 -0.235 -3.773
N -2.082 -0.488 -1.432
C -2.423 -0.394 -2.870
H 1.022 1.226 5.085
H 0.500 -1.443 0.252
H -3.109 0.450 -2.949
H -2.981 -1.301 -3.101

Bond lengths, start to saddle to product (Å; atoms in order): B8–H15 1.20, 1.39, 5.51; N9–C10 1.57, 1.64, 2.52; C1–H15 3.33, 1.35, 1.08